Calculated start, saddle point and product (gas phase, electronic energies; ±3 kJ/mol)

C=C[C@@H](Br)[C@](O)(OC)SC → C=CC(Br)C(=O)OC.CS (loss of methanethiol)

Reactant (Å):
C 1.126 -2.123 2.235
C 0.898 -1.920 0.939
C 1.420 -0.731 0.218
Br 2.713 -1.317 -1.142
C 0.353 0.156 -0.450
O 0.931 1.297 -1.007
O -0.494 0.544 0.583
C -0.785 1.932 0.727
S -0.554 -0.822 -1.722
C -1.985 0.253 -1.898
H 0.726 -2.987 2.743
H 1.711 -1.424 2.818
H 0.307 -2.617 0.358
H 1.988 -0.081 0.879
H 1.455 1.005 -1.760
H -1.493 1.983 1.548
H 0.109 2.503 0.973
H -1.233 2.347 -0.173
H -2.617 -0.202 -2.657
H -2.533 0.313 -0.961
H -1.688 1.244 -2.232

Transition state (Å), 150 kJ/mol above it:
C 1.130 -1.988 2.345
C 0.907 -1.757 1.053
C 1.595 -0.671 0.305
Br 2.714 -1.419 -1.092
C 0.666 0.395 -0.252
O 1.010 1.206 -1.196
O -0.148 0.798 0.710
C -0.780 2.084 0.593
S -0.434 -0.867 -1.992
C -2.010 0.017 -1.861
H 0.615 -2.781 2.866
H 1.832 -1.390 2.912
H 0.208 -2.351 0.478
H 2.285 -0.132 0.958
H 0.574 0.467 -2.032
H -1.815 1.947 0.885
H -0.280 2.758 1.283
H -0.698 2.462 -0.420
H -2.589 -0.154 -2.765
H -2.569 -0.361 -1.008
H -1.853 1.087 -1.749

Product (Å), at -37 kJ/mol:
C 0.795 -2.199 2.141
C 0.726 -1.506 1.006
C 1.479 -0.231 0.824
Br 2.752 -0.400 -0.649
C 0.539 0.916 0.506
O -0.008 1.104 -0.547
O 0.371 1.684 1.589
C -0.547 2.770 1.393
S -0.683 -2.072 -2.573
C -1.627 -0.590 -3.012
H 0.243 -3.119 2.268
H 1.407 -1.866 2.970
H 0.118 -1.828 0.169
H 2.067 0.002 1.705
H 0.523 -1.491 -2.554
H -0.619 3.275 2.352
H -0.161 3.441 0.628
H -1.516 2.387 1.077
H -1.482 -0.335 -4.058
H -2.673 -0.831 -2.843
H -1.346 0.239 -2.370

Changing bonds at start, saddle and product (Å; atoms numbered as listed): C5-S9 1.84, 2.41, 4.46; O6-H15 0.96, 1.20, 3.32; S9-H15 2.72, 1.67, 1.34